Loss of carbon monoxide, calculated (electronic energies, gas phase; products apart; closed-shell steps only; machine-learned potential)

reaction energy, barrier in kJ/mol
- C[C@H](O)[C@H](C)OC=O → C[C@H](O)[C@H](C)O.[C-]#[O+]: +49 ± 1, 305 ± 1
- C[C@H](N)[C@](C)(F)C(=O)F → CC(N)C(C)(F)F.[C-]#[O+]: +24 ± 3, 370 ± 3
- CC#CC1(O)CCCOC1=O → CC#CC(=O)CCCO.[C-]#[O+]: +70 ± 2, 243 ± 2
- O=C1O[SiH2]CCC1=C=CO → OC=C=C1CC[SiH2]O1.[C-]#[O+]: +84 ± 3, 354 ± 3
- CC[C@H]1C[C@@H]1PC(=O)SC → CC[C@H]1C[C@@H]1PSC.[C-]#[O+]: -1 ± 3, 215 ± 3
- CCC(F)(C=O)C(=N)C#N → CC/C(F)=C(\N)C#N.[C-]#[O+]: -9 ± 3, 160 ± 3
- O=C=C1N=CCO1 → C=CN=C=O.[C-]#[O+]: -140 ± 2, 145 ± 2
- C=CC#CSC(=O)F → C=CC#CSF.[C-]#[O+]: +120 ± 2, 328 ± 2
- O=C=C1N=CCO1 → [C-]#[O+].c1cocn1: -142 ± 2, 301 ± 2